Computed reactions, easiest found (electronic energies, gas phase; relative to separate molecules; ±0.7 kcal/mol)

reaction, barrier, reaction energy (kcal/mol)
CCC#CCC.OC1CS1 -> CC/C=C(\CC)OC1CS1 | 52 | -29